Calculated reaction path (electronic energies, gas phase; from a machine-learned potential, ±0.6 kcal/mol)

C=CN1OC1(C)C → CC1(C)N=CCO1 ([1,3] shift of a group)

16
reactant, positions in Å
C -1.70 1.98 -0.21
C -1.50 0.86 0.49
N -0.26 0.43 1.01
O 0.89 1.01 0.26
C 0.61 -0.37 0.18
C 1.55 -1.26 0.94
C 0.16 -0.87 -1.16
H -0.87 2.60 -0.50
H -2.70 2.28 -0.48
H -2.31 0.23 0.82
H 1.10 -2.23 1.10
H 2.47 -1.39 0.37
H 1.78 -0.81 1.90
H -0.31 -1.85 -1.06
H -0.53 -0.17 -1.62
H 1.03 -0.97 -1.80

16
transition state, 28.5 kcal/mol above the reactant
C -1.65 1.83 -0.14
C -1.61 0.70 0.68
N -0.63 -0.12 0.98
O 0.97 1.06 0.02
C 0.56 -0.24 0.11
C 1.59 -1.07 0.88
C 0.20 -0.87 -1.22
H -0.74 2.33 -0.43
H -2.61 2.27 -0.38
H -2.52 0.47 1.22
H 1.18 -2.06 1.06
H 2.51 -1.16 0.30
H 1.80 -0.59 1.83
H -0.21 -1.87 -1.08
H -0.53 -0.25 -1.74
H 1.10 -0.94 -1.83

16
product, -55.3 kcal/mol relative to the reactant
C -0.61 1.77 0.31
C -1.43 0.72 0.99
N -1.04 -0.47 0.75
O 0.26 1.01 -0.50
C 0.11 -0.38 -0.14
C 1.35 -0.83 0.61
C -0.12 -1.17 -1.40
H -0.06 2.38 1.03
H -1.22 2.44 -0.31
H -2.26 0.92 1.65
H 1.25 -1.87 0.91
H 2.23 -0.72 -0.03
H 1.49 -0.22 1.50
H -0.20 -2.23 -1.17
H -1.04 -0.85 -1.88
H 0.71 -1.02 -2.09

Changing bonds at start, saddle and product (Å; atoms numbered as listed): N3–O4 1.49, 2.20, 2.33; C1–O4 2.80, 2.73, 1.41


COCC(Cl)(C#N)ON → COCC(Cl)=C=N.N=O

16
reactant, positions in Å
C -2.49 0.20 -1.34
O -1.45 0.55 -0.45
C -0.50 -0.46 -0.36
C 0.61 0.01 0.58
Cl -0.06 0.29 2.22
C 1.21 1.28 0.13
N 1.77 2.22 -0.24
O 1.54 -1.02 0.59
N 2.71 -0.77 1.36
H -2.99 -0.71 -1.02
H -2.11 0.07 -2.35
H -3.20 1.02 -1.33
H -0.91 -1.38 0.06
H -0.04 -0.67 -1.33
H 2.38 -0.53 2.29
H 3.13 0.08 0.97

16
transition state, 56.9 kcal/mol above the reactant
C -2.69 -0.11 -1.38
O -1.84 0.58 -0.49
C -0.66 -0.16 -0.24
C 0.16 0.56 0.77
Cl -0.48 0.74 2.36
C 1.27 1.24 0.46
N 2.41 1.57 0.25
O 1.86 -1.16 0.73
N 3.01 -0.71 0.88
H -2.99 -1.08 -0.97
H -2.20 -0.28 -2.35
H -3.57 0.50 -1.52
H -0.91 -1.15 0.15
H -0.07 -0.28 -1.15
H 3.23 -0.66 1.90
H 3.05 0.58 0.38

16
product, +46.7 kcal/mol relative to the reactant
C -2.90 0.15 -1.39
O -1.97 0.81 -0.55
C -0.86 -0.00 -0.28
C 0.03 0.68 0.70
Cl -0.57 0.93 2.31
C 1.25 1.09 0.41
N 2.34 1.55 0.11
O 2.78 -1.96 0.68
N 3.50 -1.17 1.25
H -3.25 -0.77 -0.93
H -2.45 -0.08 -2.36
H -3.74 0.83 -1.53
H -1.19 -0.96 0.14
H -0.28 -0.20 -1.19
H 3.80 -1.59 2.16
H 3.11 0.89 0.25

Changing bonds at start, saddle and product (Å; atoms numbered as listed): C4–O8 1.39, 2.42, 3.82; N9–H16 1.02, 1.38, 2.32; N7–H16 2.81, 1.19, 1.02


N#CC1([SiH3])CCC(=O)O1 → O=C1CCC(=C=N[SiH3])O1 ([1,3] shift of a group)

16
reactant, positions in Å
N 0.19 2.92 0.14
C 0.19 1.77 0.24
C 0.15 0.31 0.41
Si -0.02 -0.15 2.25
C -0.95 -0.29 -0.49
C -0.21 -0.43 -1.81
C 1.23 -0.66 -1.39
O 2.14 -1.12 -2.00
O 1.38 -0.26 -0.08
H 1.09 0.45 3.01
H 0.02 -1.63 2.30
H -1.32 0.35 2.71
H -1.83 0.34 -0.54
H -1.23 -1.27 -0.11
H -0.23 0.50 -2.39
H -0.54 -1.24 -2.45

16
transition state, 55.3 kcal/mol above the reactant
N 0.25 2.43 1.45
C 0.28 1.59 0.59
C 0.16 0.34 0.04
Si 0.18 0.51 2.37
C -1.01 -0.20 -0.73
C -0.32 -0.74 -1.98
C 1.11 -0.99 -1.54
O 1.96 -1.63 -2.07
O 1.33 -0.33 -0.36
H 0.98 1.10 3.46
H 0.69 -0.88 2.27
H -1.27 0.52 2.59
H -1.76 0.55 -0.94
H -1.48 -1.02 -0.18
H -0.29 -0.01 -2.78
H -0.74 -1.66 -2.38

16
product, +13.2 kcal/mol relative to the reactant
N 0.08 1.37 1.83
C 0.16 0.67 0.82
C 0.20 -0.02 -0.29
Si -0.03 0.82 3.49
C -0.93 -0.48 -1.17
C -0.22 -0.52 -2.52
C 1.25 -0.71 -2.17
O 2.15 -1.06 -2.86
O 1.43 -0.39 -0.85
H 1.09 1.43 4.22
H 0.03 -0.66 3.58
H -1.31 1.31 4.01
H -1.78 0.19 -1.14
H -1.26 -1.48 -0.89
H -0.30 0.43 -3.05
H -0.54 -1.31 -3.19

Changing bonds at start, saddle and product (Å; atoms numbered as listed): C3–Si4 1.91, 2.34, 3.88; N1–Si4 3.74, 2.13, 1.75